Calculated reactions and barriers (gas phase, electronic energies; reactants and products apart; closed-shell steps only; machine-learned potential, ±0.6 kcal/mol)

CC1P[C:2](=O)[O:1]1.[SiH3][C@@H]1C[C@@H]1[SH:3] → C[C@H](P[C:2](=O)[S:3][C@H]1C[C@H]1[SiH3])[OH:1] (two become one): broken O1-C2, S3-H4; formed O1-H4, C2-S3; ΔE = -16.8 kcal/mol, activation energy 39.6 kcal/mol


C/C(=[NH+]/C1=[CH:1]CCC1)[OH:2] → CC([NH+]=C1CCC[CH2:1]1)=[O:2] ([1,5] hydrogen shift): broken O2-H3; formed C1-H3; ΔE = -3.5 kcal/mol, activation energy 21.3 kcal/mol

C/C(O)=[NH+:2]/C1=[CH:1]CCC1 → CC(=[OH+])[N:2]=C1CCC[CH2:1]1 ([1,3] hydrogen shift): broken N2-H3; formed C1-H3; ΔE = 5.3 kcal/mol, activation energy 70.8 kcal/mol


NN[C:1]#C[CH2:2][CH2:3][CH2:4]Br → Br[CH:4]=[CH2:3].NN[CH:1]=C=[CH2:2] (fragmentation): broken C2-C3, C4-H5; formed C1-H5; ΔE = 24.8 kcal/mol, activation energy 60.1 kcal/mol

BrCCC[C:2]#CN[NH2:1] → BrCCC/[CH:2]=[C-]/[NH+]=[NH:1] ([1,4] hydrogen shift): broken N1-H3; formed C2-H3; ΔE = 18.3 kcal/mol, activation energy 62.5 kcal/mol

N[NH:1][C:2]#[C:3]CCCBr → N[N:1]1[CH:2]=[C:3]1CCCBr (rearrangement): broken N1-H4; formed N1-C3, C2-H4; ΔE = 26.1 kcal/mol, activation energy 69.3 kcal/mol

BrCC[CH2:3]C#C[NH:2][NH2:1] → BrCC[CH:3]=C=C=[NH:2].[NH3:1] (loss of ammonia): broken N1-N2, C3-H4; formed N1-H4; ΔE = -7.1 kcal/mol, activation energy 69.4 kcal/mol